Calculated reaction energies (gas phase, electronic energies; relative to separate molecules; products apart, ions in contact; closed-shell steps only)

**C=C(F)C(=C)Br.O=C=NC(=O)S**
* O=C(S)/N=C1\CC(Br)=C(F)CO1, ΔE -8.3 ± 0.8 kcal/mol  ([4+2] cycloaddition)
* C=C(Br)C1(F)COC(S)=NC1=O, ΔE -3.5 ± 0.9 kcal/mol  ([4+2] cycloaddition)
* C=C(Br)/C(F)=C\C(=O)/N=C(\O)S, ΔE -6.5 ± 0.8 kcal/mol  (addition)
* C=C(F)C1(Br)COC(S)=NC1=O, ΔE -6.9 ± 0.8 kcal/mol  ([4+2] cycloaddition)

---

**C=C(C)/C(O)=C(\O)CO**
* CC(C)=C(O)C(=O)CO, ΔE -13.0 ± 0.4 kcal/mol  ([1,5] hydrogen shift)

---

**CC#CC1(C)C=N1**
* [C-]#[N+]C(C)C#CC, ΔE -17.0 ± 0.5 kcal/mol
* CC#CC(C)=C=N, ΔE -17.5 ± 0.5 kcal/mol
* C#[N+][C-](C)C#CC, ΔE 8.2 ± 0.5 kcal/mol  (ring opening)
* C=C=C=C(C)C=N, ΔE -17.3 ± 0.5 kcal/mol
* CC=C=C(C)C#N, ΔE -41.3 ± 0.5 kcal/mol

---

**CC(N)CNO.N=C1NOCS1**
* CC(CNO)NC(=N)NOCS, ΔE -11.5 ± 0.8 kcal/mol

---

**O=CN1NCCC1F**
* O/C=[N+]1\[N-]CCC1F, ΔE 30.2 ± 0.6 kcal/mol  ([1,4] hydrogen shift)
* C1=NNCC1.O=CF, ΔE 15.2 ± 0.6 kcal/mol
* F.O=CN1C=CCN1, ΔE 18.0 ± 0.6 kcal/mol  (loss of hydrogen fluoride)
* N=CCC(F)/N=C\O, ΔE -1.1 ± 0.6 kcal/mol
* O=CN1CC(F)CN1, ΔE 2.7 ± 0.6 kcal/mol
* N=CCC(F)/N=C/O, ΔE -3.5 ± 0.6 kcal/mol
* C=NN(C=O)C(C)F, ΔE 10.9 ± 0.6 kcal/mol

---

**ClC1=C2CSC(C2)N1**
* ClC1=[NH+][CH-]CC12CS2, ΔE -0.1 ± 0.6 kcal/mol

---

**C/C=C(C)\C(=C\C)C(C)C**
* CC1=C(C(C)C)[C@@H](C)[C@H]1C, ΔE 2.4 ± 0.4 kcal/mol  (ring closure (ring of 4))
* C.C=CC(=C\C)/C(C)=C\C, ΔE 16.9 ± 0.4 kcal/mol  (loss of methane)
* C/C=C1/[C@@H](C)[C@@H](C)C[C@@H]1C, ΔE -16.3 ± 0.4 kcal/mol

---

**COC([O-])(F)CBr**
* CO/C([O-])=C\Br.F, ΔE -0.1 ± 0.5 kcal/mol  (loss of hydrogen fluoride)
* COC(O)(F)[CH-]Br, ΔE 36.4 ± 0.5 kcal/mol  ([1,3] hydrogen shift)
* F.[O-]C1(CBr)CO1, ΔE 6.7 ± 0.5 kcal/mol  (loss of hydrogen fluoride)

---

**CC1=NCCCC1(C)C**
* C=C1NCCCC1(C)C, ΔE 4.9 ± 0.6 kcal/mol  ([1,3] hydrogen shift)
* CC/C=N\C(C)=C(C)C, ΔE 19.4 ± 0.7 kcal/mol

---

**C[C@H]1C[C@H](N)C1.FC1C=CN1**
* C[C@H]1C[C@H](N[C@@H]2C[C@H](F)N2)C1, ΔE -32.8 ± 0.8 kcal/mol  (addition)

---

**CCOC#COB(N)O**
* C=C.NB(O)OC=C=O, ΔE -9.8 ± 0.7 kcal/mol  (loss of ethylene)
* CCOC1[C]OB(O)N1, ΔE 7.2 ± 0.6 kcal/mol

---

**CO[C@@H](C)[C@]1(OC)C[C@@H](C)O1**
* C=CC.COC(=O)C(C)OC, ΔE -4.7 ± 0.5 kcal/mol  (retro-[2+2] cycloaddition)